Easiest reactions found, calculated (gas phase, electronic energies; reactants and products apart; closed-shell steps only)

# C#CC(=S)CO.O=C=C/C=N/O
1. C#CC1(CO)SC(=O)C=CN1O; activation energy 10.0 ± 0.9 kcal/mol   reaction energy -31.4 ± 0.8 kcal/mol  ([4+2] cycloaddition)
2. O=c1ccn(O)c(C(=S)CO)c1; activation energy 21.5 ± 0.9 kcal/mol   reaction energy -62.5 ± 0.8 kcal/mol  ([4+2] cycloaddition)
3. O=C=CC1C=C=C(CO)SN1O; activation energy 27.4 ± 0.9 kcal/mol   reaction energy 5.4 ± 0.8 kcal/mol  ([4+2] cycloaddition)
4. C#C[C@@](S)(CO)[C@H](C=C=O)N=O; activation energy 34.9 ± 0.8 kcal/mol   reaction energy 1.6 ± 0.8 kcal/mol  (addition)
5. C#CC(=S)COC(=O)C/C=N/O; activation energy 42.3 ± 0.8 kcal/mol   reaction energy -34.2 ± 0.8 kcal/mol  (addition)


# CC12[BH2-][NH+]1NOC(O)O2
1. CC(=O)[BH2-][NH+]=N.O=CO; activation energy 15.3 ± 0.7 kcal/mol   reaction energy -38.5 ± 0.7 kcal/mol  (loss of formic acid)
2. CC1(O)[BH2-][NH+]1NOC=O; activation energy 36.8 ± 0.6 kcal/mol   reaction energy -7.2 ± 0.7 kcal/mol
3. CC1(OC=O)[BH2-][NH+]1NO; activation energy 41.5 ± 0.6 kcal/mol   reaction energy -6.2 ± 0.7 kcal/mol


# C=C=C(C=N)C=C(C)C
1. C=C/C(C=N)=C\C(=C)C; activation energy 29.1 ± 0.7 kcal/mol   reaction energy -9.9 ± 0.6 kcal/mol  ([1,5] hydrogen shift)
2. C=C(C)C1C(C)=C1C=N; activation energy 51.7 ± 0.7 kcal/mol   reaction energy 16.9 ± 0.6 kcal/mol
3. C#C/C(C=C(C)C)=C\N; activation energy 53.1 ± 0.6 kcal/mol   reaction energy -0.6 ± 0.6 kcal/mol  ([1,5] hydrogen shift)
4. C=C=C1C=NC(C)(C)C1; activation energy 85.8 ± 0.6 kcal/mol   reaction energy -15.4 ± 0.6 kcal/mol


# COC(=O)[C@@H]1CC[C@@H]1CCO
1. C=CC(=O)OC.C=CCCO; activation energy 61.8 ± 2.1 kcal/mol   reaction energy 21.0 ± 0.4 kcal/mol  (retro-[2+2] cycloaddition)
2. C=O.COC(=O)[C@@H]1CC[C@@H]1C; activation energy 92.8 ± 0.4 kcal/mol   reaction energy 18.3 ± 0.4 kcal/mol  (loss of formaldehyde)
3. C=O.O[C][C@@H]1CC[C@@H]1CCO; activation energy 109.2 ± 0.4 kcal/mol   reaction energy 88.7 ± 0.4 kcal/mol  (loss of formaldehyde)


# C[C@@]12C[C@@H]1[C@]2(N)Br
1. CC1=C(N)C(Br)C1; activation energy 17.1 ± 0.5 kcal/mol   reaction energy -20.2 ± 0.5 kcal/mol
2. C=C(C)/C=C(\N)Br; activation energy 47.8 ± 0.5 kcal/mol   reaction energy -21.3 ± 0.5 kcal/mol


# CC(O)/C=C/F.CCCNOC
1. CCCNOC[C@@H](CF)[C@H](C)O; activation energy 101.6 ± 0.8 kcal/mol   reaction energy -25.9 ± 0.8 kcal/mol  (addition)